C1=C(c2cccs2)CC1 with 6 partners: lowest computed barriers found (gas phase, electronic energies; relative to separate molecules; ±0.9 kcal/mol)

ozone: c1csc([C@@]23CC[C@@H]2OOO3)c1, barrier 0 kcal/mol, ΔE -58 kcal/mol
vinyl alcohol: O=CCC1(c2cccs2)CCC1, barrier 28 kcal/mol, ΔE -31 kcal/mol
hydrogen cyanide: C1=C[C@@H]2N=C[C@@H]3CCC3=C2S1, barrier 29 kcal/mol, ΔE -4 kcal/mol
acetic acid: CC(=O)O[C@@H]1CC[C@H]1c1cccs1, barrier 36 kcal/mol, ΔE -17 kcal/mol
methyl vinyl ether: CO[C@@H]1C[C@@]2(C3=CCC3)C=C[C@@H]1S2, barrier 39 kcal/mol, ΔE 1 kcal/mol
methylamine: CN[C@@H]1CC[C@H]1c1cccs1, barrier 44 kcal/mol, ΔE -20 kcal/mol